Easiest reactions found, calculated (gas phase, electronic energies; products in contact; ±1.7 kJ/mol)

# CP(C)CC(=O)O[O-]
1. CP(C)/C=C(\[O-])OO; barrier 78 kJ/mol, ΔE -9 kJ/mol
2. C=C([O-])OOP(C)C; barrier 92 kJ/mol, ΔE +21 kJ/mol
3. CP(C)/C=C(\O)O[O-]; barrier 273 kJ/mol, ΔE +101 kJ/mol
# NCCC(=O)O[O-]
1. NC/C=C(/[O-])OO; barrier 87 kJ/mol, ΔE +20 kJ/mol
2. O=C1CCOO1.[NH2-]; barrier 195 kJ/mol, ΔE +151 kJ/mol
3. C=C([O-])OOCN; barrier 298 kJ/mol, ΔE +54 kJ/mol
# O=C(CC1CCC1)O[O-]
1. [O-]C1(CC2CCC2)OO1; barrier 47 kJ/mol, ΔE +33 kJ/mol
2. [O-]/C(=C\C1CCC1)OO; barrier 83 kJ/mol, ΔE +15 kJ/mol
3. [CH2-]CCC1CC(=O)OO1; barrier 195 kJ/mol, ΔE +136 kJ/mol
4. [CH2-]CC1COOC(=O)C1; barrier 199 kJ/mol, ΔE +139 kJ/mol
5. O=C([O-])CC1CCCO1; barrier 274 kJ/mol, ΔE -352 kJ/mol
6. O=C([O-])CC1CCOC1; barrier 299 kJ/mol, ΔE -349 kJ/mol
7. O=C1C[CH-]CCCOO1; barrier 318 kJ/mol, ΔE +146 kJ/mol
8. [CH2-]C1CCOOC(=O)C1; barrier 328 kJ/mol, ΔE +149 kJ/mol
# CC(C)(C)CC(=O)O[O-]
1. CC(C)(C)CC1([O-])OO1; barrier 40 kJ/mol, ΔE +11 kJ/mol
2. CC(C)(C)/C=C(\[O-])OO; barrier 60 kJ/mol, ΔE +9 kJ/mol
3. CC(C)(C)/C=C(\[O-])[OH+][O-]; barrier 286 kJ/mol, ΔE +157 kJ/mol
4. C=C(C)C.C=C(O)O[O-]; barrier 288 kJ/mol, ΔE +189 kJ/mol